Calculated reactions, lowest barriers found (gas phase, electronic energies; reactants and products apart)

product, barrier, reaction energy (kJ/mol)

Reactions of CC(=S)SN=O.NP1CC1CF
C[C@](S)(C[C@@H](CF)P=N)SN=O	160 ± 4	-51 ± 4
CC(=S)SCC(CF)P(N)#[N+][O-]	193 ± 9	-85 ± 9
Reactions of CC[C@H](CCl)O[C@H](C)OC#N
CC[C@H](CCl)O[C@H](C)N=C=O	132 ± 3	-87 ± 3  ([1,3] shift of a group)
CC=O.CCC(CCl)N=C=O	237 ± 3	-52 ± 3  (loss of acetaldehyde)
C=C(CC)OC(C)OC#N.Cl	281 ± 3	67 ± 3  (loss of hydrogen chloride)
CC(O)OC#N.CC/C=C/Cl	287 ± 3	78 ± 3
C/C=C\CCl.CC(O)OC#N	305 ± 3	78 ± 3
C#N.CCC(CCl)OC(C)=O	312 ± 9	-62 ± 3  (loss of hydrogen cyanide)
CC[C@]1(CCl)O[C@H](C)OC1=N	344 ± 3	-90 ± 3
CC(=O)OC#N.CCCCCl	374 ± 9	-7 ± 3
Reactions of C1=C(C2=NC2)N1.CC1=CP1F
C[C@]1([C@H]2N=C2C2=NC2)CP1F	41 ± 3	-254 ± 3  (addition)
C[C@]12[C@H]([C@H]3NC3=C3CN31)P2F	85 ± 3	-190 ± 3  ([4+2] cycloaddition)
C=C1[C@H]([C@@]2(C3=CN3)CN2)P1F	120 ± 3	-107 ± 3  (addition)
CC1(N2C=C2C2=CN2)CP1F	157 ± 4	30 ± 3  (addition)
Reactions of N=C1CO1.O=C1C=COC1
NC1(OC2=C=COC2)CO1	195 ± 3	141 ± 3  (addition)
C1=C2CO[C@H]1N[C@]1(CO1)O2	252 ± 3	205 ± 3  ([4+2] cycloaddition)